Hydrogen shift, calculated barrier and reaction energy (electronic energies, gas phase; closed-shell steps only; from a machine-learned potential, ±0.7 kcal/mol)

barrier, reaction energy in kcal/mol
CN1CC(=O)CC1(C)C → C[NH+]1CC([O-])=CC1(C)C: 56.2, 36.4
CC1=C=C(Br)NCC1 → CC1=CC[NH2+]C(Br)=[C-]1: 57.8, 28.4
C=CCOC1=NNCC1C → C=CCOC1=C(C)C[NH2+][N-]1: 59.9, 41.9
C[C@H]1NSSC[C@@H]1Cl → CC1[NH2+]SSC[C-]1Cl: 76.5, 73.7
Nc1ccc(C(F)CCF)cc1 → N=C1C=CC(C(F)CCF)=CC1: 82.0, 27.4
C[Si@H]1OC[C@@H]2SOCO[C@@H]21 → C[Si@H]1OC[C-]2SOC[OH+][C@@H]21: 91.2, 87.2